Reactions found by calculation (electronic energies, gas phase; reactants and products apart; machine-learned potential)

C=C(C)/C(N=[O:1])=[C:2](/C)ONC>>C=C(C)C1=N[O:1][C:2]1(C)ONC
formed O1-C2
barrier 25.1 ± 0.8 kcal/mol, energy change -8.9 ± 0.8 kcal/mol

C=C(C)/[C:1](N=O)=C(/C)[O:2][NH:3][CH3:4]>>C=C(C)[CH:1](N=O)C(C)=[O:2].[NH:3]=[CH2:4]
broken O2-N3, C4-H5; formed C1-H5
barrier 30.7 ± 2.1 kcal/mol, energy change -19.7 ± 0.8 kcal/mol

C[C@@H:1](F)[O:2][C@@:3](C)(N)C=[NH:4]>>C/[C:3](N)=C/[NH2:4].C[C:1](F)=[O:2]
broken C1-H5, O2-C3; formed N4-H5
barrier 42.9 ± 0.6 kcal/mol, energy change -0.4 ± 0.6 kcal/mol

C[C@H:1]([F:2])[O:3][C@:4](C)(N)C=N>>C[C:4](N)(C=N)[F:2].C[CH:1]=[O:3]
broken C1-F2, O3-C4; formed F2-C4
barrier 45.2 ± 0.6 kcal/mol, energy change +12.5 ± 0.6 kcal/mol

C[C@@H](F)[O:1][C@:2](C)(C=N)[NH2:3]>>CC(F)[OH:1].C[C:2](C=N)=[NH:3]
broken O1-C2, N3-H4; formed O1-H4
barrier 48.8 ± 0.6 kcal/mol, energy change +13.2 ± 0.6 kcal/mol

C[C@@H](F)O[C@@](C)([NH2:1])[CH:2]=[NH:3]>>C[C@@H](F)O[C@@]1(C)[NH:1][C@@H:2]1[NH2:3]
broken N1-H4; formed N1-C2, N3-H4
barrier 55.4 ± 0.7 kcal/mol, energy change +17.4 ± 0.6 kcal/mol

C[C@@H](F)O[C@@:1](C=N)([CH3:2])[NH2:3]>>CC(F)O[C:1](C=N)=[CH2:2].[NH3:3]
broken C1-N3, C2-H4; formed N3-H4
barrier 74.3 ± 0.6 kcal/mol, energy change +21.7 ± 0.6 kcal/mol

C[C@](N)(C=N)[O:3][C@H:2](F)[CH3:1]>>CC(N)(C=N)[OH:3].F[CH:2]=[CH2:1]
broken C1-H4, C2-O3; formed O3-H4
barrier 78.3 ± 0.6 kcal/mol, energy change +25.2 ± 0.6 kcal/mol

CO[CH:4]=[CH2:3].Nc1c[cH:2]cc[cH:1]1>>CO[C@@H:4]1[C@H:1]2C=C[C@H:2](C=C2N)[CH2:3]1
formed C1-C4, C2-C3
barrier 41.9 ± 0.8 kcal/mol, energy change +4.0 ± 0.8 kcal/mol

CO[CH:4]=[CH2:3].c1cc[cH:1]c([NH2:2])c1>>CO[C@@H:4]([C@@H:1]1C=CC=CC1=[NH:2])[CH3:3]
broken N2-H5; formed C1-C4, H5-C3
barrier 42.1 ± 0.8 kcal/mol, energy change +4.8 ± 0.8 kcal/mol

CO[CH:4]=[CH2:3].c1cc[cH:1]c([NH2:2])c1>>CO[CH2:4][CH2:3][CH:1]1C=CC=CC1=[NH:2]
broken N2-H5; formed C1-C3, H5-C4
barrier 47.3 ± 0.8 kcal/mol, energy change +5.9 ± 0.8 kcal/mol

C[C@@:2]1(N=[CH2:1])OC[C@@H:3](C)[O:4]1>>C/[C:2](=N/[CH3:1])OC[C:3](C)=[O:4]
broken C2-O4, C3-H5; formed C1-H5
barrier 47.1 ± 0.6 kcal/mol, energy change -1.0 ± 0.6 kcal/mol

C[C@H]1O[C@:2](C)(N=[CH2:1])[O:3][CH2:4]1>>CC(O/[C:2](C)=N\[CH3:1])[CH:4]=[O:3]
broken C2-O3, C4-H5; formed C1-H5
barrier 48.4 ± 0.6 kcal/mol, energy change +3.0 ± 0.6 kcal/mol

C=N[C@:1]1([CH3:2])OC[C@@H](C)[O:3]1>>C=N[C:1](OCC(C)[OH:3])=[CH2:2]
broken C1-O3, C2-H4; formed O3-H4
barrier 68.2 ± 0.6 kcal/mol, energy change +15.3 ± 0.6 kcal/mol

C=N[C@]1(C)OC[C@@H:1]([CH3:2])[O:3]1>>C=NC(C)(OC[CH:1]=[CH2:2])[OH:3]
broken C1-O3, C2-H4; formed O3-H4
barrier 69.8 ± 0.6 kcal/mol, energy change +15.0 ± 0.6 kcal/mol

C[C@:2]1(N=[CH2:1])O[C@H:5](C)[CH2:4][O:3]1>>C[C:2]1=N[CH2:1][CH:5](C)O1.[O:3]=[CH2:4]
broken C2-O3, C4-C5; formed C1-C5
barrier 78.9 ± 0.6 kcal/mol, energy change +4.8 ± 0.6 kcal/mol

C=N[C@]1(C)O[CH2:1][C@@H:2](C)[O:3]1>>C=NC(C)(O/[CH:1]=[CH:2]/C)[OH:3]
broken C1-H4, C2-O3; formed O3-H4
barrier 92.6 ± 0.6 kcal/mol, energy change +10.6 ± 0.6 kcal/mol